Lowest calculated barriers found (gas phase, electronic energies; products apart; closed-shell steps only; from a machine-learned potential)

reaction, barrier, reaction energy (eV)
C/[O+]=C\C(C)=O >> C/[O+]=C(/C)C=O  1.27 ± 0.01  -0.19 ± 0.01
C/[O+]=C\C(C)=O >> C[O+]=C=C(C)O  2.41 ± 0.01  0.91 ± 0.01
C/[O+]=C\C(C)=O >> COCCC#[O+]  2.54 ± 0.01  -0.55 ± 0.01
C/[O+]=C\C(C)=O >> C=C(O)/C=[O+]\C  2.86 ± 0.02  -0.38 ± 0.01
C/[O+]=C\C(C)=O >> COCC1=[O+]C1  2.88 ± 0.01  1.42 ± 0.01
CSN1COCNC1N >> C=NSC.C=O.N=CN  1.98 ± 0.03  1.54 ± 0.03
CSN1COCNC1N >> CSNCOCNC=N  2.25 ± 0.03  0.27 ± 0.03
CSN1COCNC1N >> CSN1C=NCOC1.N  2.70 ± 0.03  0.32 ± 0.03
CSN1COCNC1N >> C=NC(N)N(CO)SC  2.84 ± 0.03  0.50 ± 0.03
C=C[C@@](C)(O)[C@@H](C)CSCC >> CCSC[C@H](C)[C@]1(C)O[C@H]1C  2.94 ± 0.03  0.26 ± 0.03
C=C[C@@](C)(O)[C@@H](C)CSCC >> C=C/C(C)=C(\C)CSCC.O  3.20 ± 0.03  0.38 ± 0.03
C=C[C@@](C)(O)[C@@H](C)CSCC >> C=C=C(C)C(C)CSCC.O  3.26 ± 0.03  0.99 ± 0.03
C=C[C@@](C)(O)[C@@H](C)CSCC >> C=CC(C)=O.CCCSCC  3.80 ± 0.03  0.36 ± 0.03
C=C[C@@](C)(O)[C@@H](C)CSCC >> C.C=CC(=O)C(C)CSCC  3.90 ± 0.03  0.26 ± 0.03
C=N/C(C)=C(/C)C(C)NC >> CN[C@@H](C)[C@@]1(C)CN=C1C  1.64 ± 0.03  -0.13 ± 0.03
C=N/C(C)=C(/C)C(C)NC >> C=N[C@@]1(C)CN[C@@H](C)[C@H]1C  4.37 ± 0.10  -0.67 ± 0.03